Computed reactions, easiest found (electronic energies, gas phase; relative to the pair in contact; products in contact; closed-shell steps only; ±0.3 kcal/mol)

reaction, barrier, reaction energy (kcal/mol)
CCO.[Cl-]>>C=C.O.[Cl-],79.3,12.2
CCO.[Cl-]>>CCCl.[OH-],91.5,52.2